Calculated reactions, lowest barriers found (gas phase, electronic energies; machine-learned potential)

reaction, barrier, reaction energy (kJ/mol)
O=NC1=CC[C@@H]2C[C@H]12 -> O=NC1=CCC=CC1 | 225 ± 3 | -60 ± 9
O=NC1=CC[C@@H]2C[C@H]12 -> O=NC1=CCCC=C1 | 228 ± 2 | -54 ± 2
O=NC1=CC[C@@H]2C[C@H]12 -> C=C/C=C(\C=C)N=O | 251 ± 9 | 39 ± 2
O=NC1=CC[C@@H]2C[C@H]12 -> O=NC1=CC=CCC1 | 286 ± 3 | -63 ± 9
O=NC1=CC[C@@H]2C[C@H]12 -> CC1C=CC(N=O)=C1 | 286 ± 2 | -39 ± 2
O=NC1=CC[C@@H]2C[C@H]12 -> C=C1C=C(N=O)CC1 | 374 ± 9 | -47 ± 9